Computed activation energies (electronic energies, gas phase; relative to separate molecules; closed-shell steps only)

Start: C=C=C1COC(OCN)C1

| product | barrier (kcal/mol) | kind |
|---|---|---|
| C=C=C1COC(O)C1.C=N | 56.6 ± 0.7 |  |
| C=C(CC=O)C(=C)OCN | 62.6 ± 0.7 |  |
| C=C=C1COC(=O)C1.CN | 65.3 ± 0.7 | loss of methylamine |
| C=CC(=C)CC(=O)OCN | 75.5 ± 0.7 |  |
| C=C1[C@@H]2[C@H](OCN)OC[C@H]12 | 78.0 ± 0.7 |  |


Start: C=COC.COP(=O)(O)O

| product | barrier (kcal/mol) | kind |
|---|---|---|
| COC(C)OP(=O)(O)OC | 17.3 ± 0.7 | addition |
| CO/C=C/P(O)(O)(O)OC | 58.6 ± 0.7 | addition |
| C=COCP(O)(O)(O)OC | 71.4 ± 0.7 | addition |
| COP(O)(O)(CC=O)OC | 92.2 ± 0.8 |  |


Start: C1=COCCSC1

| product | barrier (kcal/mol) | kind |
|---|---|---|
| C=CSCCC=O | 48.2 ± 0.5 |  |
| C=CCOCC=S | 50.6 ± 0.5 |  |
| C=CC1OCCS1 | 55.6 ± 2.1 | [1,3] shift of a group |
| C=C.O=CC1CS1 | 64.4 ± 2.1 | loss of ethylene |
| C=CSC/C=C\O | 72.8 ± 0.5 |  |
| C1C[C@@H]2OC[C@@H]2S1 | 85.7 ± 0.5 |  |
| CC1OC=CCS1 | 95.5 ± 0.5 |  |